Calculated reactions, lowest barriers found (electronic energies, gas phase; reactants and products apart; closed-shell steps only; machine-learned potential)

Start: CO[C@@H](O)[C@H](N)C(C)C
  CC(C)C(N)C=O.CO   activation energy 48 ± 1 kcal/mol; ΔE = +17 ± 1 kcal/mol  (loss of methanol)
  COC(O)C=C(C)C.N   activation energy 83 ± 1 kcal/mol; ΔE = +18 ± 1 kcal/mol  (loss of ammonia)
  CC(C)CN.COC=O   activation energy 89 ± 1 kcal/mol; ΔE = +6 ± 1 kcal/mol

---

Start: CCC1=NCC/C1=N/C
  C/C=C1\NCC\C1=N\C   activation energy 73 ± 1 kcal/mol; ΔE = +5 ± 1 kcal/mol  ([1,3] hydrogen shift)
  C=N/C(CC)=C1\CN1C   activation energy 81 ± 1 kcal/mol; ΔE = +48 ± 1 kcal/mol  ([1,5] shift of a group)
  CCC1=C(NC)CC=N1   activation energy 82 ± 1 kcal/mol; ΔE = +1 ± 1 kcal/mol  ([1,5] hydrogen shift)
  C=NC1=C(CC)NCC1   activation energy 93 ± 1 kcal/mol; ΔE = +8 ± 1 kcal/mol  ([1,5] hydrogen shift)

---

Start: C1=NOC1.CC(=S)CCF
  C=C(CCF)SC1CON1   activation energy 23 ± 1 kcal/mol; ΔE = -9 ± 1 kcal/mol  (addition)
  C/C(=C\CF)SC1CON1   activation energy 24 ± 1 kcal/mol; ΔE = -6 ± 1 kcal/mol  (addition)
  CC(S)(CCF)N1C=CO1   activation energy 27 ± 1 kcal/mol; ΔE = -8 ± 1 kcal/mol  (addition)

---

Start: C#CO[C@@H](C)[C@@H](C)CF
  C/C=C(/C)CF.C=C=O   activation energy 33 ± 1 kcal/mol; ΔE = -15 ± 1 kcal/mol  (loss of ketene)
  C=C=O.C=CC(C)CF   activation energy 33 ± 1 kcal/mol; ΔE = -13 ± 1 kcal/mol  (loss of ketene)
  C#COC(C)C(=C)C.F   activation energy 64 ± 1 kcal/mol; ΔE = +12 ± 1 kcal/mol  (loss of hydrogen fluoride)
  C=C1C[C@@H](CF)[C@H](C)O1   activation energy 75 ± 1 kcal/mol; ΔE = -43 ± 1 kcal/mol

---

Start: CCC(=C=O)C#CC#N
  C=C.N#CC#CC#CO   activation energy 69 ± 1 kcal/mol; ΔE = +56 ± 1 kcal/mol  (loss of ethylene)
  C/C=C(/C#CC#N)C=O   activation energy 70 ± 1 kcal/mol; ΔE = 0 ± 1 kcal/mol  ([1,3] hydrogen shift)
  C=C.N#CC#CC=C=O   activation energy 87 ± 1 kcal/mol; ΔE = +28 ± 1 kcal/mol  (loss of ethylene)
  CC1C(=C=O)C1=C=C=N   activation energy 108 ± 1 kcal/mol; ΔE = +47 ± 1 kcal/mol

---

Start: CN1SSSC1NN
  C/N=C/NN.S=S=S   activation energy 13 ± 1 kcal/mol; ΔE = +15 ± 1 kcal/mol  (retro-[3+2] cycloaddition)
  CN(/C=[NH+]/N)SS[S-]   activation energy 16 ± 1 kcal/mol; ΔE = +5 ± 1 kcal/mol  (ring opening)
  CN=S=S.NNC=S   activation energy 36 ± 1 kcal/mol; ΔE = +26 ± 1 kcal/mol  (retro-[3+2] cycloaddition)
  CN(C=S)SSNN   activation energy 55 ± 2 kcal/mol; ΔE = +9 ± 1 kcal/mol
  CN(CN=[NH2+])SS[S-]   activation energy 71 ± 1 kcal/mol; ΔE = +31 ± 2 kcal/mol